Loss of hydrogen bromide: 6 computed examples (gas phase, electronic energies; products apart; closed-shell steps only; from a machine-learned potential, ±0.6 kcal/mol)

reaction energy, barrier in kcal/mol
CO[C@@](C)(Br)[C@@H](C)CO → Br.C=C(OC)C(C)CO: 19.1, 26.9
CC(Br)NOCO → Br.C/C=N/OCO: 9.4, 29.1
C=C(Br)NCCC → Br.C#CNCCC: 37.9, 39.4
C[C@@H](Br)C[C@](C)(Cl)CN → Br.C=CCC(C)(Cl)CN: 22.6, 55.6
CC1=CC(Cl)(Br)C1 → Br.CC1=CC(Cl)=C1: 53.6, 57.1
C=C(Br)CCCCC → Br.C#CCCCCC: 32.7, 67.2